Lowest calculated barriers found (gas phase, electronic energies; reactants and products apart; closed-shell steps only; from a machine-learned potential)

Reactions of O[C@H]1[C@@H]2OO[C@]12F
* O=CC(O)C(=O)F, Ea = 67 ± 9 kJ/mol, reaction energy -505 ± 2 kJ/mol

Reactions of CCC(C)(O)CC1=C(N)S1
* CCC(C)(O)C=C=C(N)S, Ea = 157 ± 3 kJ/mol, reaction energy -39 ± 3 kJ/mol
* C=CC(N)=S.CCC(C)=O, Ea = 159 ± 3 kJ/mol, reaction energy -122 ± 3 kJ/mol
* C=C(CC)CC1=C(N)S1.O, Ea = 283 ± 3 kJ/mol, reaction energy 71 ± 3 kJ/mol  (loss of water)
* CC1=C(N)S1.CCC(C)=O, Ea = 359 ± 3 kJ/mol, reaction energy 47 ± 3 kJ/mol
* C.CCC(=O)CC1=C(N)S1, Ea = 366 ± 3 kJ/mol, reaction energy 34 ± 3 kJ/mol  (loss of methane)

Reactions of CS/C=C(/C)O.OB1NC1F
* CSC[C@](C)(O)OB1N[C@@H]1F, Ea = 135 ± 3 kJ/mol, reaction energy -65 ± 3 kJ/mol  (addition)
* CS[C@H]([C@H](C)O)N1B(O)[C@@H]1F, Ea = 251 ± 3 kJ/mol, reaction energy -46 ± 3 kJ/mol  (addition)

Reactions of CC(C)(CCl)OC=O
* CC(C)=CCl.O=CO, Ea = 202 ± 2 kJ/mol, reaction energy 62 ± 2 kJ/mol  (loss of formic acid)
* C=C(C)CCl.O=CO, Ea = 203 ± 2 kJ/mol, reaction energy 70 ± 2 kJ/mol  (loss of formic acid)
* CC1(C)COC(Cl)O1, Ea = 289 ± 3 kJ/mol, reaction energy 37 ± 2 kJ/mol
* CCC(C)(Cl)OC=O, Ea = 311 ± 3 kJ/mol, reaction energy 5 ± 2 kJ/mol

Reactions of NO/C=N\S.NSN1CC1F
* FC1CN1SN/C=N\S.[NH3+][O-], Ea = 194 ± 3 kJ/mol, reaction energy 112 ± 3 kJ/mol
* FC1CN1SN/C=N\S.NO, Ea = 216 ± 3 kJ/mol, reaction energy 10 ± 3 kJ/mol

Reactions of C[C@H]1/C(=C/N)[C@]2(O)C[C@H]1CO2
* C[C@H]1/C(=C/N)C(=O)C[C@H]1CO, Ea = 176 ± 3 kJ/mol, reaction energy -55 ± 3 kJ/mol
* C[C@@H]1[C@@H]2CO[C@@](O)(C2)[C@@H]1C=N, Ea = 258 ± 3 kJ/mol, reaction energy -5 ± 3 kJ/mol
* C[C@H]1C(CN)=C(O)C[C@H]1C=O, Ea = 271 ± 3 kJ/mol, reaction energy 4 ± 3 kJ/mol
* C[C@H]1COC(=O)/C(=C\N)[C@@H]1C, Ea = 302 ± 3 kJ/mol, reaction energy -95 ± 3 kJ/mol

Reactions of C=C/C(C1=CC1)=C(\C)NC
* C=CC(=C1CC1)/C(C)=N/C, Ea = 117 ± 3 kJ/mol, reaction energy -47 ± 3 kJ/mol  ([1,5] hydrogen shift)
* C=C(NC)/C(=C\C)C1=CC1, Ea = 157 ± 3 kJ/mol, reaction energy 6 ± 3 kJ/mol  ([1,5] hydrogen shift)
* C=CC(=C=CC)/C(C)=N/C, Ea = 168 ± 3 kJ/mol, reaction energy -76 ± 3 kJ/mol

Reactions of C=C(F)C=N
* FC1=CNC1, Ea = 233 ± 2 kJ/mol, reaction energy 104 ± 1 kJ/mol  (ring closure (ring of 4))
* C#CC=N.F, Ea = 347 ± 1 kJ/mol, reaction energy 123 ± 2 kJ/mol  (loss of hydrogen fluoride)
* C=C=C=N.F, Ea = 385 ± 2 kJ/mol, reaction energy 148 ± 1 kJ/mol  (loss of hydrogen fluoride)
* C=C(F)C#N.[H][H], Ea = 446 ± 2 kJ/mol, reaction energy 97 ± 1 kJ/mol  (loss of hydrogen)
* C#N.C=CF, Ea = 451 ± 2 kJ/mol, reaction energy 55 ± 1 kJ/mol  (loss of hydrogen cyanide)